Computed reactions and barriers (gas phase, no zero-point energy; products apart, ions in contact)

C[N:2]([CH2:1]CCO)[N+:3](=O)[O-:4] → C/[N:2]=[CH:1]/CCO.O=[N:3][OH:4] (fragmentation): broken C1–H5, N2–N3; formed O4–H5; barrier 52.9 ± 0.6 kcal/mol, ΔE = 0.2 ± 0.6 kcal/mol

O=[N+:3]([N:1](CCCO)[CH3:2])[O-:4] → O=[N:3][OH:4].OCCC[N:1]=[CH2:2] (fragmentation): broken N1–N3, C2–H5; formed O4–H5; barrier 54.2 ± 0.6 kcal/mol, ΔE = 4.7 ± 0.6 kcal/mol

C[N:2]([CH2:1]CCO)[N+:3](=O)[O-:4] → C/[N:2]=[CH:1]\CCO.O=[N:3][OH:4] (fragmentation): broken C1–H5, N2–N3; formed O4–H5; barrier 56.3 ± 0.7 kcal/mol, ΔE = 7.1 ± 0.6 kcal/mol

CN(C[CH2:3]CO)[N+](=[O:1])[O-:2] → CN1C[CH:3](CO)[O:1]N1[OH:2] (rearrangement): broken C3–H4; formed O1–C3, O2–H4; barrier 69.6 ± 0.6 kcal/mol, ΔE = 10.2 ± 0.6 kcal/mol

C[N:2]([N+](=O)[O-:3])[CH2:1]CCO → C/[N:2]=[N+](\[O-])[O:3][CH2:1]CCO ([1,3] shift of a group): broken C1–N2; formed C1–O3; barrier 69.8 ± 0.6 kcal/mol, ΔE = 14.2 ± 0.6 kcal/mol

O=[N+]([N:1](CCCO)[CH3:2])[O-:3] → [O-]/[N+](=[N:1]\CCCO)[O:3][CH3:2] ([1,3] shift of a group): broken N1–C2; formed C2–O3; barrier 71.5 ± 0.6 kcal/mol, ΔE = 13.5 ± 0.6 kcal/mol

O=[N+:3]([N:1](CS)[CH3:2])[O-:4] → O=[N:3][OH:4].SC[N:1]=[CH2:2] (fragmentation): broken N1–N3, C2–H5; formed O4–H5; barrier 52.2 ± 0.5 kcal/mol, ΔE = 7.2 ± 0.5 kcal/mol

C[N:2]([CH2:1]S)[N+:3](=O)[O-:4] → C/[N:2]=[CH:1]\S.O=[N:3][OH:4] (fragmentation): broken C1–H5, N2–N3; formed O4–H5; barrier 53.2 ± 0.5 kcal/mol, ΔE = 0.6 ± 0.5 kcal/mol

C[N:2]([CH2:1]S)[N+:3]([O-])=[O:4] → C/[N:2]=[CH:1]/S.O=[N:3][OH:4] (fragmentation): broken C1–H5, N2–N3; formed O4–H5; barrier 54.4 ± 0.5 kcal/mol, ΔE = 0.7 ± 0.5 kcal/mol

C[N:2]([N+](=O)[O-:3])[CH2:1]S → C/[N:2]=[N+](\[O-])[O:3][CH2:1]S ([1,3] shift of a group): broken C1–N2; formed C1–O3; barrier 64.9 ± 0.5 kcal/mol, ΔE = 14.0 ± 0.5 kcal/mol

C[N:2]([CH2:1][SH:5])[N+:3](=O)[O-:4] → C[N:2]=[CH2:1].O=[N:3][O:4][SH:5] (fragmentation): broken C1–S5, N2–N3; formed O4–S5; barrier 68.4 ± 0.5 kcal/mol, ΔE = 25.6 ± 0.5 kcal/mol

C[N:2]([N+](=O)[O-:3])[CH2:1]C#[CH:4] → C/[N:2]=[N+](\[O-])[O:3][CH:4]=C=[CH2:1] ([3,3] sigmatropic shift): broken C1–N2; formed O3–C4; barrier 47.9 ± 0.6 kcal/mol, ΔE = 14.5 ± 0.6 kcal/mol

C#C[CH2:1][N:2](C)[N+:3](=O)[O-:4] → C#C/[CH:1]=[N:2]\C.O=[N:3][OH:4] (fragmentation): broken C1–H5, N2–N3; formed O4–H5; barrier 49.3 ± 0.6 kcal/mol, ΔE = 0.9 ± 0.6 kcal/mol

C#CC[N:1]([CH3:2])[N+:3](=O)[O-:4] → C#CC[N:1]=[CH2:2].O=[N:3][OH:4] (fragmentation): broken N1–N3, C2–H5; formed O4–H5; barrier 50.5 ± 0.6 kcal/mol, ΔE = 3.8 ± 0.6 kcal/mol

C#CC[N:1]([N+](=O)[O-:3])[CH3:2] → C#CC/[N:1]=[N+](\[O-])[O:3][CH3:2] ([1,3] shift of a group): broken N1–C2; formed C2–O3; barrier 70.4 ± 0.6 kcal/mol, ΔE = 13.7 ± 0.6 kcal/mol

CN(C)[CH2:2][N:1](C)[N+:3](=O)[O-:4] → CN(C)/[CH:2]=[N:1]/C.O=[N:3][OH:4] (fragmentation): broken N1–N3, C2–H5; formed O4–H5; barrier 51.8 ± 0.6 kcal/mol, ΔE = -7.4 ± 0.6 kcal/mol

CN(C)C[N:2]([CH3:1])[N+:3](=O)[O-:4] → CN(C)C[N:2]=[CH2:1].O=[N:3][OH:4] (fragmentation): broken C1–H5, N2–N3; formed O4–H5; barrier 52.3 ± 0.6 kcal/mol, ΔE = 5.5 ± 0.6 kcal/mol

C[N:1]([CH2:2][N:4](C)C)[N+:3](=O)[O-] → C[N:1]=[CH2:2].C[N:4](C)[N+:3](=O)[O-] (fragmentation): broken N1–N3, C2–N4; formed N3–N4; barrier 64.7 ± 0.6 kcal/mol, ΔE = 17.0 ± 0.6 kcal/mol

CN(C)C[N:2]([N+](=O)[O-:3])[CH3:1] → CN(C)C/[N:2]=[N+](\[O-])[O:3][CH3:1] ([1,3] shift of a group): broken C1–N2; formed C1–O3; barrier 71.6 ± 0.6 kcal/mol, ΔE = 14.5 ± 0.6 kcal/mol

O=[N+:3]([N:1](Cc1ccc(Cl)cc1)[CH3:2])[O-:4] → Clc1ccc(C[N:1]=[CH2:2])cc1.O=[N:3][OH:4] (fragmentation): broken N1–N3, C2–H5; formed O4–H5; barrier 51.6 ± 0.9 kcal/mol, ΔE = 5.7 ± 0.9 kcal/mol

C[N:2]([CH2:1]c1ccc(Cl)cc1)[N+:3](=O)[O-:4] → C/[N:2]=[CH:1]\c1ccc(Cl)cc1.O=[N:3][OH:4] (fragmentation): broken C1–H5, N2–N3; formed O4–H5; barrier 52.9 ± 0.9 kcal/mol, ΔE = 4.4 ± 0.9 kcal/mol

C[N:2]([N+](=O)[O-:3])[CH2:1]c1ccc(Cl)cc1 → C/[N:2]=[N+](\[O-])[O:3][CH2:1]c1ccc(Cl)cc1 ([1,3] shift of a group): broken C1–N2; formed C1–O3; barrier 64.0 ± 0.9 kcal/mol, ΔE = 12.1 ± 0.9 kcal/mol

O=[N+]([N:1](Cc1ccc(Cl)cc1)[CH3:2])[O-:3] → [O-]/[N+](=[N:1]\Cc1ccc(Cl)cc1)[O:3][CH3:2] ([1,3] shift of a group): broken N1–C2; formed C2–O3; barrier 70.2 ± 0.9 kcal/mol, ΔE = 13.4 ± 0.9 kcal/mol

O=[N+:3]([N:2](CBr)[CH3:1])[O-:4] → BrC[N:2]=[CH2:1].O=[N:3][OH:4] (fragmentation): broken C1–H5, N2–N3; formed O4–H5; barrier 50.8 ± 0.5 kcal/mol, ΔE = 3.5 ± 0.5 kcal/mol

C[N:1]([CH2:2]Br)[N+:3](=O)[O-:4] → C/[N:1]=[CH:2]\Br.O=[N:3][OH:4] (fragmentation): broken N1–N3, C2–H5; formed O4–H5; barrier 51.4 ± 0.5 kcal/mol, ΔE = 0.3 ± 0.5 kcal/mol

C[N:1]([CH2:2][Br:5])[N+:3](=O)[O-:4] → C[N:1]=[CH2:2].O=[N:3][O:4][Br:5] (fragmentation): broken N1–N3, C2–Br5; formed O4–Br5; barrier 53.9 ± 0.6 kcal/mol, ΔE = 40.4 ± 0.5 kcal/mol

O=[N+]([N:2](CBr)[CH3:1])[O-:3] → [O-]/[N+](=[N:2]\CBr)[O:3][CH3:1] ([1,3] shift of a group): broken C1–N2; formed C1–O3; barrier 71.0 ± 0.5 kcal/mol, ΔE = 15.5 ± 0.5 kcal/mol

C[N:1]([N+](=O)[O-:3])[CH2:2]Br → C/[N:1]=[N+](\[O-])[O:3][CH2:2]Br ([1,3] shift of a group): broken N1–C2; formed C2–O3; barrier 75.0 ± 0.5 kcal/mol, ΔE = 14.2 ± 0.5 kcal/mol

C[N:1]([CH2:2]C)[N+:3](=O)[O-:4] → C/[N:1]=[CH:2]/C.O=[N:3][OH:4] (fragmentation): broken N1–N3, C2–H5; formed O4–H5; barrier 51.8 ± 0.5 kcal/mol, ΔE = 1.5 ± 0.5 kcal/mol

CC[N:2]([CH3:1])[N+:3](=O)[O-:4] → CC[N:2]=[CH2:1].O=[N:3][OH:4] (fragmentation): broken C1–H5, N2–N3; formed O4–H5; barrier 51.8 ± 0.5 kcal/mol, ΔE = 5.5 ± 0.5 kcal/mol

C[N:1]([CH2:2]C)[N+:3](=O)[O-:4] → C/[N:1]=[CH:2]\C.O=[N:3][OH:4] (fragmentation): broken N1–N3, C2–H5; formed O4–H5; barrier 53.2 ± 0.5 kcal/mol, ΔE = 5.0 ± 0.5 kcal/mol

C[N:1]([N+](=O)[O-:3])[CH2:2][CH3:4] → C/[N:1]=[N+](\[O-])[OH:3].[CH2:2]=[CH2:4] (loss of ethylene): broken N1–C2, C4–H5; formed O3–H5; barrier 56.4 ± 0.5 kcal/mol, ΔE = 30.3 ± 0.5 kcal/mol

C[N:1]([N+](=O)[O-:3])[CH2:2]C → C/[N:1]=[N+](\[O-])[O:3][CH2:2]C ([1,3] shift of a group): broken N1–C2; formed C2–O3; barrier 67.4 ± 0.5 kcal/mol, ΔE = 11.7 ± 0.5 kcal/mol

CC[N:2]([N+](=O)[O-:3])[CH3:1] → CC/[N:2]=[N+](\[O-])[O:3][CH3:1] ([1,3] shift of a group): broken C1–N2; formed C1–O3; barrier 70.2 ± 0.5 kcal/mol, ΔE = 13.0 ± 0.5 kcal/mol

C[N:2]([N+](=O)[O-:3])[CH2:1][NH2:4] → C/[N:2]=[N+](\[O-])[OH:3].[CH2:1]=[NH:4] (fragmentation): broken C1–N2, N4–H5; formed O3–H5; barrier 36.3 ± 0.5 kcal/mol, ΔE = 29.3 ± 0.5 kcal/mol

NC[N:1]([CH3:2])[N+:3]([O-])=[O:4] → NC[N:1]=[CH2:2].O=[N:3][OH:4] (fragmentation): broken N1–N3, C2–H5; formed O4–H5; barrier 52.2 ± 0.5 kcal/mol, ΔE = 6.7 ± 0.5 kcal/mol

C[N:2]([CH2:1]N)[N+:3](=O)[O-:4] → C/[N:2]=[CH:1]/N.O=[N:3][OH:4] (fragmentation): broken C1–H5, N2–N3; formed O4–H5; barrier 53.1 ± 0.5 kcal/mol, ΔE = -5.5 ± 0.5 kcal/mol

C[N:2]([CH2:1]N)[N+:3](=O)[O-:4] → C/[N:2]=[CH:1]\N.O=[N:3][OH:4] (fragmentation): broken C1–H5, N2–N3; formed O4–H5; barrier 56.0 ± 0.5 kcal/mol, ΔE = -3.8 ± 0.5 kcal/mol

NC[N:1]([N+](=O)[O-:3])[CH3:2] → NC/[N:1]=[N+](\[O-])[O:3][CH3:2] ([1,3] shift of a group): broken N1–C2; formed C2–O3; barrier 72.5 ± 0.5 kcal/mol, ΔE = 16.3 ± 0.5 kcal/mol

COC[N:2]([CH3:1])[N+:3](=O)[O-:4] → COC[N:2]=[CH2:1].O=[N:3][OH:4] (fragmentation): broken C1–H5, N2–N3; formed O4–H5; barrier 51.9 ± 0.6 kcal/mol, ΔE = 6.0 ± 0.6 kcal/mol

CO[CH2:2][N:1](C)[N+:3](=O)[O-:4] → CO/[CH:2]=[N:1]\C.O=[N:3][OH:4] (fragmentation): broken N1–N3, C2–H5; formed O4–H5; barrier 52.8 ± 0.6 kcal/mol, ΔE = -2.8 ± 0.6 kcal/mol

CO[CH2:2][N:1](C)[N+](=O)[O-:3] → CO[CH2:2][O:3]/[N+]([O-])=[N:1]/C ([1,3] shift of a group): broken N1–C2; formed C2–O3; barrier 55.5 ± 0.6 kcal/mol, ΔE = 11.1 ± 0.6 kcal/mol

COC[N:2]([N+](=O)[O-:3])[CH3:1] → COC/[N:2]=[N+](\[O-])[O:3][CH3:1] ([1,3] shift of a group): broken C1–N2; formed C1–O3; barrier 73.2 ± 0.6 kcal/mol, ΔE = 15.0 ± 0.6 kcal/mol

C[N:1]([CH2:2][O:4]C)[N+:3](=O)[O-] → C[N:1]=[CH2:2].C[O:4][N+:3](=O)[O-] (fragmentation): broken N1–N3, C2–O4; formed N3–O4; barrier 79.2 ± 2.1 kcal/mol, ΔE = 30.4 ± 0.6 kcal/mol

CN(C)[CH2:1][S-:2] → CN(C)[CH:1].[SH-:2] (fragmentation): broken C1–S2, C1–H3; formed S2–H3; barrier 53.9 ± 0.3 kcal/mol, ΔE = 35.4 ± 0.3 kcal/mol

C[N:3]([CH2:1][S-:2])[CH3:4] → C[N:3]=[CH2:4].[CH2-:1][SH:2] (fragmentation): broken C1–N3, C4–H5; formed S2–H5; barrier 59.6 ± 0.4 kcal/mol, ΔE = 52.5 ± 0.3 kcal/mol

C[N:3](C)[CH2:1][S-:2] → C[N:3](C)[S:2][CH2-:1] ([1,2] shift of a group): broken C1–N3; formed S2–N3; barrier 61.3 ± 0.4 kcal/mol, ΔE = 39.2 ± 0.3 kcal/mol

CN(C)[CH2:1][S-:2] → CN(C)[CH-:1][SH:2] ([1,2] hydrogen shift): broken C1–H3; formed S2–H3; barrier 67.1 ± 0.4 kcal/mol, ΔE = 43.5 ± 0.3 kcal/mol

C[N:3]([CH2:1][S-:2])[CH3:4] → C[N:3]=[CH2:1].[S-:2][CH3:4] (fragmentation): broken C1–S2, N3–C4; formed S2–C4; barrier 73.1 ± 0.4 kcal/mol, ΔE = 10.5 ± 0.4 kcal/mol

C([S-:1])[N:2]([CH3:3])[CH3:4] → C([SH:1])[N:2]=[CH2:4].[CH3-:3] (fragmentation): broken N2–C3, C4–H5; formed S1–H5; barrier 78.4 ± 0.4 kcal/mol, ΔE = 65.8 ± 0.4 kcal/mol

OC[CH2:3][CH2:1][S-:2] → OC[CH:3]=[CH2:1].[SH-:2] (fragmentation): broken C1–S2, C3–H4; formed S2–H4; barrier 54.6 ± 0.4 kcal/mol, ΔE = 9.6 ± 0.3 kcal/mol

OCC[CH2:1][S-:2] → OCC[CH-:1][SH:2] ([1,2] hydrogen shift): broken C1–H3; formed S2–H3; barrier 63.3 ± 0.3 kcal/mol, ΔE = 38.1 ± 0.3 kcal/mol

[S-]C[CH2:1][CH2:2][OH:3] → [CH2:2]=[O:3].[S-]C[CH3:1] (loss of formaldehyde): broken C1–C2, O3–H4; formed C1–H4; barrier 72.7 ± 0.4 kcal/mol, ΔE = 17.1 ± 0.3 kcal/mol

[S-]C[CH2:1][CH2:2][OH:3] → [OH2:3].[S-]C[CH:1]=[CH2:2] (loss of water): broken C1–H4, C2–O3; formed O3–H4; barrier 75.9 ± 0.3 kcal/mol, ΔE = 10.1 ± 0.4 kcal/mol

[S-][CH2:1][CH2:2][CH2:3][OH:4] → S=[CH2:1].[CH2:2]=[CH2:3].[OH-:4] (fragmentation): broken C1–C2, C3–O4; barrier 78.7 ± 0.4 kcal/mol, ΔE = 59.3 ± 0.3 kcal/mol

C(C[CH2:2][OH:3])[S-:1] → C1C[CH2:2][S:1]1.[OH-:3] (loss of hydroxide): broken C2–O3; formed S1–C2; barrier 82.4 ± 0.4 kcal/mol, ΔE = 39.9 ± 0.4 kcal/mol

C([S-:1])[CH2:2][Cl:3] → C1[S:1][CH2:2]1.[Cl-:3] (loss of chloride): broken C2–Cl3; formed S1–C2; barrier 5.3 ± 0.3 kcal/mol, ΔE = -5.6 ± 0.3 kcal/mol

[S-][CH2:1][CH2:2][Cl:3] → S=[CH:1][CH3:2].[Cl-:3] (loss of chloride): broken C1–H4, C2–Cl3; formed C2–H4; barrier 36.3 ± 0.3 kcal/mol, ΔE = -10.2 ± 0.3 kcal/mol

[S-:1][CH2:2][CH2:3][Cl:4] → [Cl-:4].[SH:1][CH:2]=[CH2:3] (loss of chloride): broken C2–H5, C3–Cl4; formed S1–H5; barrier 44.0 ± 0.3 kcal/mol, ΔE = -10.9 ± 0.3 kcal/mol

Cl[CH2:2]C[S-:1] → Cl[CH-:2]C[SH:1] ([1,3] hydrogen shift): broken C2–H3; formed S1–H3; barrier 49.5 ± 0.3 kcal/mol, ΔE = 45.9 ± 0.3 kcal/mol

Cl[CH2:3][CH2:2][S-:1] → Cl[CH2:3][S:1][CH2-:2] ([1,2] shift of a group): broken C2–C3; formed S1–C3; barrier 76.7 ± 0.3 kcal/mol, ΔE = 44.9 ± 0.3 kcal/mol